Isomers by computed energy, kcal/mol (electronic energies, gas phase; best shapes found; machine-learned potential, ±0.6 kcal/mol)

isomer,energy
C=C[C@H]1NCC[C@@H](C)O1,0
C=C/C=N/CCC(C)O,6
C=CC(N=C)OC(C)C,19

isomer,energy
N=CCN(S)CBr,0
SN(CBr)C1CN1,13
[CH2-]/[NH+]=C/N(S)CBr,37

isomer,energy
O=C(O)C(S)CBr,0
OC(O)=C(S)CBr,17
OC1(O)SC1CBr,24

isomer,energy
O=NOC(CBr)C(=O)O,0
O=C(O)C(CBr)[N+](=O)[O-],1
O=C(O)/C(CBr)=[N+](/[O-])O,4
O=C(O)O/[N+]([O-])=C\CBr,15

isomer,energy
CC1=CN(C)[C@@H](C)[C@H]1CBr,0
CN1C[C@]2(C)C[C@H]1[C@H]2CBr,18
CN1[C]CC(C)(CCBr)C1,28
C[NH+]1CC2(C)[CH-]C1C2CBr,82

isomer,energy
N#C/N=C1/[C@@H]2C[C@H]3[C@@H]2P13,0
C=C[C@H]1[C@H]2/C(=N/C#N)P12,5
C=C/C=C\C1=NC2=NP12,13

isomer,energy
O=C(O)C(Cc1ccncc1)OC(F)(F)F,0
O=C1O[C@]2(C=CN=CC2)C[C@@H]1OC(F)(F)F,27
O=C1O[C@H]2C=NC=C[C@@H]2C[C@@H]1OC(F)(F)F,32
O=C1O[C@H]2C=NC=C[C@@H]2C[C@H]1OC(F)(F)F,32

isomer,energy
O=CCOSBr,0
O=CC(Br)OS,6
BrC1COSO1,9

isomer,energy
BCCNCCO,0
BC(CO)NCC,4
[BH2-]=CC[NH2+]CCO,22

isomer,energy
C=C/C(C#CCC)=N/N,0
C#C/C(C=C)=N\NCC,8
C=CC(=C=CCC)N=N,14
C=C/C(=N/N)C1=CC1C,22
C/C=C\C1=C(N=N)C1C,28